Lowest calculated barriers found (electronic energies, gas phase; reactants and products apart; closed-shell steps only; machine-learned potential)

CNC(C)C(C)(C)NC
  C=C(C)C(C)NC.CN   Ea = 300 ± 3 kJ/mol, energy change 76 ± 3 kJ/mol
  C=CC(C)(C)NC.CN   Ea = 302 ± 3 kJ/mol, energy change 83 ± 3 kJ/mol
  CC(N)C(C)(C)N(C)C   Ea = 379 ± 3 kJ/mol, energy change 1 ± 3 kJ/mol
  C/C=N\C.CNC(C)C   Ea = 418 ± 3 kJ/mol, energy change 78 ± 3 kJ/mol

---

CNC(COC)(OC)P(C)[SiH3]
  CN/C(COC)=P\C.CO[SiH3]   Ea = 87 ± 3 kJ/mol, energy change -37 ± 3 kJ/mol
  CN/C(=C/OC)P(C)[SiH3].CO   Ea = 218 ± 3 kJ/mol, energy change 50 ± 3 kJ/mol
  C/N=C(\COC)P(C)[SiH3].CO   Ea = 227 ± 3 kJ/mol, energy change 39 ± 3 kJ/mol

---

O=CC1(N=O)CC=C(O)C1
  N=O.O=CC1=CC(O)=CC1   Ea = 156 ± 3 kJ/mol, energy change 76 ± 3 kJ/mol
  C=C(O)C1CC(C=O)=NO1   Ea = 181 ± 3 kJ/mol, energy change -59 ± 3 kJ/mol
  C=CC1(O)CC(N=O)=CO1   Ea = 196 ± 9 kJ/mol, energy change 21 ± 3 kJ/mol
  O=N[C@@]12C=C(O)[C@@H](C1)[C@@H]2O   Ea = 262 ± 3 kJ/mol, energy change 120 ± 3 kJ/mol
  O=CC1(N=O)CCC(=O)C1   Ea = 279 ± 3 kJ/mol, energy change -46 ± 3 kJ/mol

---

CC1=C(C)CCC1
  C=C1CCC=C1C.[H][H]   Ea = 371 ± 1 kJ/mol, energy change 137 ± 1 kJ/mol

---

N=CSC(O)CN
  NC=S.NCC=O   Ea = 63 ± 2 kJ/mol, energy change 28 ± 2 kJ/mol
  N=CS.NCC=O   Ea = 227 ± 2 kJ/mol, energy change 74 ± 2 kJ/mol
  N/C=C\O.NC=S   Ea = 235 ± 2 kJ/mol, energy change 46 ± 2 kJ/mol
  C#N.NCC(O)S   Ea = 286 ± 2 kJ/mol, energy change 49 ± 2 kJ/mol
  CN.N=CSC=O   Ea = 408 ± 2 kJ/mol, energy change 69 ± 2 kJ/mol

---

C=CC(C)N1CCC1
  C/C=C/C.C1=NCC1   Ea = 235 ± 2 kJ/mol, energy change 65 ± 2 kJ/mol
  C=C.C=CC(C)N=C   Ea = 263 ± 9 kJ/mol, energy change 66 ± 2 kJ/mol
  C=[C-]C(C)[NH+]1CCC1   Ea = 292 ± 2 kJ/mol, energy change 277 ± 2 kJ/mol

---

O=CC1=C(F)CCCO1
  C=C.C=C(F)C(=O)C=O   Ea = 239 ± 3 kJ/mol, energy change 137 ± 3 kJ/mol
  O/C=C1/OCCC=C1F   Ea = 302 ± 3 kJ/mol, energy change 27 ± 3 kJ/mol
  C=CCC(F)C(=O)C=O   Ea = 313 ± 3 kJ/mol, energy change 37 ± 3 kJ/mol
  C=CC/C(F)=C(\O)C=O   Ea = 336 ± 3 kJ/mol, energy change 29 ± 3 kJ/mol
  F.O=CC1=C=CCCO1   Ea = 395 ± 3 kJ/mol, energy change 213 ± 3 kJ/mol

---

C=NC(S)(CNC)SC
  C=[NH+]C([S-])(CNC)SC   Ea = 122 ± 3 kJ/mol, energy change 69 ± 3 kJ/mol
  C=NC(=S)CNC.CS   Ea = 144 ± 3 kJ/mol, energy change 64 ± 3 kJ/mol
  C/N=C(\S)CNC.C=S   Ea = 162 ± 3 kJ/mol, energy change 77 ± 3 kJ/mol
  C/N=C(/S)CNC.C=S   Ea = 178 ± 3 kJ/mol, energy change 100 ± 3 kJ/mol

---

CCC(=N)S.CCN=C1CC1
  CCN(C1=CC1)C(N)(S)CC   Ea = 170 ± 3 kJ/mol, energy change 21 ± 3 kJ/mol

---

C/C(BO)=C/C(F)CN
  C=N.CC(BO)/C=C/F   Ea = 226 ± 3 kJ/mol, energy change 122 ± 3 kJ/mol
  C/C(BO)=C/C=C/N.F   Ea = 258 ± 3 kJ/mol, energy change 15 ± 3 kJ/mol
  CC(BO)=C=CCN.F   Ea = 291 ± 3 kJ/mol, energy change 90 ± 3 kJ/mol

---

C=C(N)CP(C)OCOC
  C=C(C)N.C=POCOC   Ea = 191 ± 3 kJ/mol, energy change 122 ± 3 kJ/mol
  COCOP(C)CC(C)=N   Ea = 267 ± 3 kJ/mol, energy change -10 ± 3 kJ/mol
  C=C([NH3+])[CH-]P(C)OCOC   Ea = 297 ± 3 kJ/mol, energy change 170 ± 3 kJ/mol
  [CH-]=C([NH3+])CP(C)OCOC   Ea = 312 ± 3 kJ/mol, energy change 285 ± 3 kJ/mol
  C=C=N.COCOP(C)C   Ea = 480 ± 3 kJ/mol, energy change 131 ± 3 kJ/mol

---

COC/C(C)=C(/Cl)CS
  C=C(C)C(Cl)CS.C=O   Ea = 213 ± 3 kJ/mol, energy change 34 ± 3 kJ/mol
  COC[C@@H](C)[C@@]1(Cl)CS1   Ea = 232 ± 9 kJ/mol, energy change -14 ± 3 kJ/mol
  COC[C@@]1(C)SC[C@H]1Cl   Ea = 253 ± 9 kJ/mol, energy change -24 ± 3 kJ/mol
  C=C(C)/C(Cl)=C\S.CO   Ea = 307 ± 3 kJ/mol, energy change 59 ± 3 kJ/mol